Calculated reaction path (electronic energies, gas phase; machine-learned potential, ±2 kJ/mol)

C=C(COC)C(=O)F → C=C(C)C(=O)F.C=O (loss of formaldehyde)

15
reactant, positions in Å
C -1.7 -0.8 -0.2
C -0.7 0.1 -0.6
C -0.1 1.1 0.3
O 1.3 0.8 0.5
C 1.5 -0.3 1.4
C -0.2 -0.1 -2.0
O -0.4 -1.0 -2.8
F 0.4 1.0 -2.4
H -2.0 -0.7 0.8
H -2.1 -1.5 -0.9
H -0.6 1.1 1.2
H -0.1 2.1 -0.2
H 1.1 -1.2 1.0
H 1.0 -0.1 2.3
H 2.6 -0.4 1.5

15
transition state, 180 kJ/mol above the reactant
C -0.9 -0.9 0.1
C -0.7 0.3 -0.6
C -0.2 1.3 0.2
O 1.3 0.7 0.6
C 1.3 -0.4 1.4
C -0.3 0.2 -2.0
O -0.4 -0.8 -2.7
F 0.1 1.3 -2.5
H -1.6 -0.9 1.0
H -1.1 -1.8 -0.5
H -0.6 1.5 1.2
H 0.1 2.2 -0.3
H 0.1 -1.1 0.7
H 0.8 -0.3 2.3
H 2.0 -1.1 1.2

15
product, 9 kJ/mol relative to the reactant
C -1.0 -1.0 -0.2
C -0.5 0.1 -1.0
C -0.1 1.3 -0.5
O 0.3 0.5 2.8
C 1.4 0.1 2.7
C -0.3 -0.2 -2.4
O -0.6 -1.2 -3.0
F 0.1 0.9 -3.2
H -1.1 -0.7 0.9
H -2.0 -1.3 -0.5
H -0.2 1.5 0.6
H 0.3 2.1 -1.1
H -0.4 -1.9 -0.3
H 2.0 -0.3 3.5
H 2.0 0.2 1.7

Changing bonds at start, saddle and product (Å; atoms numbered as listed): C3–O4 1.41, 1.67, 3.41; C5–H13 1.09, 1.52, 4.04; C1–H13 3.01, 1.24, 1.09